Computed activation energies (gas phase, no zero-point energy; closed-shell steps only; from a machine-learned potential, ±0.8 kcal/mol)

CC(=C=C=O)[N:2](/C=[CH:1]/C)[CH2:3][CH3:4] → CC(=C=C=O)/[N:2]=C\[CH2:1]C.[CH2:3]=[CH2:4] (loss of ethylene): broken N2-C3, C4-H5; formed C1-H5; Ea = 70 kcal/mol